[1,5] hydrogen shift, calculated (gas phase, electronic energies; closed-shell steps only)

(barrier, reaction energy; kJ/mol)
- CC1=NCCC1=C=O → CC1=C(C=O)CC=N1: 299 ± 2, -17 ± 2
- NC/[NH+]=C/CC(F)F → [NH3+]CN/C=C/C(F)F: 198 ± 2, 63 ± 2
- C/C(Br)=C1/CC(Cl)(Cl)C1=O → C=C(Br)C1=C(O)C(Cl)(Cl)C1: 163 ± 3, 39 ± 3
- CCC1N=CC=NN1 → CCC1N=NC=CN1: 217 ± 2, 23 ± 2
- CC(=C/N)/C(O)=N/C[SiH](N)F → C/C(C=N)=C(\O)NC[SiH](N)F: 48 ± 3, 30 ± 3
- CSC1=C(C)OCC1=O → C=C1OCC(O)=C1SC: 428 ± 3, 63 ± 3
- CCC1N=CC=NN1 → CCC1=NC=CNN1: 222 ± 2, 20 ± 2
- CC#CC1=C(C)CON1 → C=C1CONC1=C=CC: 213 ± 3, 28 ± 3
- CCC#CC(Cl)NO → CC=C=[C-]C(Cl)[NH2+]O: 293 ± 2, 257 ± 2
- C=C=C=C(CC)CSN → CC#C/C(=C/SN)CC: 251 ± 3, -57 ± 3
- C=C=NC1=C=C(S)OC=C1 → C#C/N=c1/ccoc(S)c1: 105 ± 3, -146 ± 3
- C=NN(SC)/C(N)=N/C(C)=O → C=NN(SC)C(=N)/N=C(/C)O: 66 ± 3, 32 ± 3
- C=C=C(S)C(=C)CN → C#C/C(S)=C(\C)CN: 203 ± 2, -4 ± 2
- OCC1=CCC=C1 → OCC1=CC=CC1: 125 ± 1, -1 ± 1
- CCN=C=C(C)CNC → C=[NH+]C/C(C)=C/[N-]CC: 185 ± 3, 125 ± 3